Calculated reaction energies (gas phase, no zero-point energy; products apart; ±0.5 kcal/mol)

NC1(F)CN=C1Cl

| product | reaction energy (kcal/mol) |
|---|---|
| C=N/C(Cl)=C(\N)F | -3.8 |
| C=N/C(Cl)=C(/N)F | 4.5 |
| F.N=C1CN=C1Cl | 14.2 |
| N=C(F)C/N=C/Cl | -8.6 |